Isomers by computed energy, kcal/mol (gas phase, electronic energies; best shapes found; ±0.6 kcal/mol)

CC1(C#N)SCOCS1  0.0
N#CC1CSCOCS1  1.4
[C-]#[N+]COCSC(C)=S  28.8
CC(=C=N)SCOC=S  28.9
C[C@]12[C]N[C@H](OCS1)S2  34.3
CC12N=C1SCOCS2  34.5

CC1=NCC(C(F)=S)S1  0.0
FC(=S)[C@H]1CN2C[C@H]2S1  29.8
F/C(S)=C1/CN2CC2S1  33.7
C=NC/C=[S+]\C=C(\F)[S-]  54.0

CC/C(Cl)=C\C=C(/C)N  0.0
C=CC(Cl)(CC)C(C)=N  4.2
CC[C@]1(Cl)C=C[C@]1(C)N  13.9

C[C@H]1C[C@](C)(N)C1=S  0.0
CC1=C(S)C(C)(N)C1  2.5
C=CCC(C)(N)C=S  3.6
CCCC1(C)NC1=S  11.6

N#CC(=S)NCNO  0.0
N#CC1(S)NCNO1  11.7
N=C([S-])C1=[NH+]CNO1  20.7
N#CC1([S-])[NH2+]CNO1  27.8
N=C=C(S)NCN=O  47.1
N#C[C-]([SH2+])NCN=O  78.3

CC1=CC(CF)CCS1  0.0
C/C=C1\SCCC1CF  1.9
C=CC(CF)C(=S)CC  21.6